Calculated reaction energies (gas phase, electronic energies; reactants and products apart)

Reactions of NN(O)/C=C\O
- N/N=C/C=O.O: ΔE -31.5 ± 0.4 kcal/mol  (loss of water)
- N.O=C/C=N/O: ΔE -17.2 ± 0.4 kcal/mol  (loss of ammonia)
- N.O=C/C=N\O: ΔE -14.2 ± 0.4 kcal/mol  (loss of ammonia)
- N.O=N/C=C\O: ΔE -1.5 ± 0.4 kcal/mol  (loss of ammonia)
- NN=C=CO.O: ΔE -2.5 ± 0.4 kcal/mol  (loss of water)

Reactions of CCC1=C(CF)OC(C)S1
- C=C1OC(C)S/C1=C\C.F: ΔE +7.8 ± 0.7 kcal/mol  (loss of hydrogen fluoride)
- C=COC(CF)C(=S)CC: ΔE +21.8 ± 0.7 kcal/mol
- C=CSC(CC)C(=O)CF: ΔE +5.5 ± 0.7 kcal/mol

Reactions of CCC1=NC1Br.S/C=C1/CO1
- CC[C@@]1([C@@]2(C=S)CO2)N[C@H]1Br: ΔE -36.9 ± 0.8 kcal/mol  (addition)

Reactions of CC1=C(CF)C(Cl)C1
- C=C(C)/C(=C/Cl)CF: ΔE -3.5 ± 0.6 kcal/mol  (ring opening)
- C=C1CC=C1CF.Cl: ΔE +23.2 ± 0.6 kcal/mol  (loss of hydrogen chloride)
- C=C1CC(Cl)C1=C.F: ΔE +13.6 ± 0.6 kcal/mol  (loss of hydrogen fluoride)
- C=C1[C@@H](Cl)C[C@]1(C)F: ΔE -2.2 ± 0.6 kcal/mol  ([1,3] shift of a group)
- CC1=C(CF)C=C1.Cl: ΔE +55.1 ± 0.6 kcal/mol  (loss of hydrogen chloride)
- C=C1C(C)=CC1Cl.F: ΔE +12.3 ± 0.6 kcal/mol  (loss of hydrogen fluoride)
- CC1=C(CF)C1CCl: ΔE +24.9 ± 0.6 kcal/mol

Reactions of CC1(N)C=C1N.O=C1CCCN1
- C[C@@]1(N)C(=N)[C@H]1[C@@]1(O)CCCN1: ΔE -3.4 ± 0.8 kcal/mol  (addition)

Reactions of COC(=O)CS.COPC(C)F
- CO[C@@H](CS)OP(OC)[C@@H](C)F: ΔE -18.5 ± 0.8 kcal/mol  (addition)